[1,5] hydrogen shift, calculated (gas phase, no zero-point energy; closed-shell steps only)

barrier in kcal/mol
CSc1cc(C)[nH]n1>>CSc1cc(C)n[nH]1  49.2 ± 0.6
COC(=O)c1cc(SC)n[nH]1>>COC(=O)C1C=C(SC)N=N1  59.6 ± 0.8
COCc1cc(CC#N)[nH]n1>>COCC1=CC(CC#N)N=N1  56.3 ± 0.8
CC(C)c1cc(P(C)C)[nH]n1>>CC(C)c1cc(P(C)C)n[nH]1  52.2 ± 0.8
CC(C)(C)c1ccn[nH]1>>CC(C)(C)c1cc[nH]n1  49.5 ± 0.7
COC(=O)c1cc(CO)[nH]n1>>COC(=O)C1=CC(CO)N=N1  57.9 ± 0.8
CC(C)(C)c1ccn[nH]1>>CC(C)(C)C1C=CN=N1  54.0 ± 0.7
CC(C)c1ccn[nH]1>>CC(C)C1C=CN=N1  53.5 ± 0.6
CC#Cc1cc[nH]n1>>CC#CC1=CCN=N1  54.7 ± 0.6
[SiH3]c1cc[nH]n1>>[SiH3]C1=CCN=N1  55.2 ± 0.5
OB(O)c1cc(O)n[nH]1>>OB(O)C1C=C(O)N=N1  60.9 ± 0.6
CP(C)c1cc(CO)[nH]n1>>CP(C)c1cc(CO)n[nH]1  50.5 ± 0.7
FC(F)c1cc(CCl)[nH]n1>>FC(F)C1=C/C(=C/Cl)NN1  109.8 ± 0.7
C/C(O)=C(/C)C(=S)ON>>CC(=O)/C(C)=C(/S)ON  60.4 ± 0.7
FCc1ccn[nH]1>>FCC1C=CN=N1  56.2 ± 0.5
FC(F)(F)Oc1ccn[nH]1>>FC(F)(F)Oc1cc[nH]n1  48.4 ± 0.7
c1cc(C2CCC2)n[nH]1>>c1cc(C2CCC2)[nH]n1  50.0 ± 0.7
Fc1ccn[nH]1>>FC1C=CN=N1  57.5 ± 0.5
C=NC(/C(C)=C\C)=C(\C)S>>C=N/C(C(C)=S)=C(\C)CC  27.5 ± 0.8
O=C(O)c1cc(-c2cccs2)n[nH]1>>O=C(O)C1C=C(c2cccs2)N=N1  60.0 ± 0.9
FC(F)c1cc(CCl)[nH]n1>>FC(F)c1cc(CCl)n[nH]1  52.1 ± 0.7
C[Si](C)(C)c1cc(O)n[nH]1>>C[Si](C)(C)C1C=C(O)N=N1  51.0 ± 0.7
COC(=O)c1cc[nH]n1>>COC(=O)C1=CCN=N1  56.4 ± 0.6
Cc1cc(-c2ccco2)n[nH]1>>C=C1C=C(c2ccco2)NN1  106.9 ± 0.8
OCCc1cc(CF)n[nH]1>>OCCc1cc(CF)[nH]n1  54.1 ± 0.7